Calculated start, saddle point and product (gas phase, electronic energies; ±0.6 kcal/mol)

C=C/C=C(/CS)C(=O)O → OC1=C(CS)C=CCO1 (ring closure (ring of 6))

17
reactant, positions in Å
C -0.747 -0.366 2.751
C 0.319 -0.743 2.039
C 0.448 -0.915 0.593
C -0.008 -0.224 -0.472
C 0.410 -0.649 -1.854
S 1.925 0.152 -2.475
C -0.837 0.999 -0.364
O -1.552 1.318 0.550
O -0.724 1.774 -1.472
H -0.683 -0.350 3.830
H -1.678 -0.085 2.289
H 1.208 -1.051 2.581
H 1.114 -1.732 0.329
H -0.384 -0.493 -2.578
H 0.654 -1.708 -1.845
H 1.409 1.379 -2.583
H -1.295 2.536 -1.314

17
transition state, 25 kcal/mol above the reactant
C -0.856 -0.150 2.199
C 0.407 -0.691 1.952
C 0.674 -0.980 0.623
C -0.067 -0.395 -0.411
C 0.243 -0.723 -1.842
S 1.807 -0.015 -2.478
C -0.703 0.842 -0.124
O -1.091 1.274 0.996
O -0.791 1.698 -1.161
H -1.075 0.344 3.134
H -1.698 -0.626 1.710
H 1.180 -0.711 2.707
H 1.555 -1.547 0.341
H -0.563 -0.422 -2.502
H 0.375 -1.798 -1.951
H 1.437 1.263 -2.352
H -1.255 2.477 -0.835

17
product, 7 kcal/mol relative to the reactant
C -0.883 0.123 2.048
C 0.386 -0.652 1.884
C 0.796 -0.882 0.631
C 0.075 -0.294 -0.489
C 0.361 -0.680 -1.900
S 2.010 -0.141 -2.481
C -0.723 0.749 -0.195
O -0.982 1.167 1.060
O -1.262 1.562 -1.121
H -0.948 0.632 3.004
H -1.757 -0.527 1.926
H 0.914 -1.014 2.754
H 1.690 -1.454 0.419
H -0.394 -0.290 -2.572
H 0.385 -1.764 -2.011
H 1.797 1.166 -2.287
H -1.886 2.137 -0.668

Bond lengths, start to saddle to product (Å; atoms in order): C1-O8 2.89, 1.88, 1.44